Calculated relative energies of isomers, kJ/mol (gas phase, electronic energies; best shapes found; from a machine-learned potential, ±2 kJ/mol)

| isomer | energy |
|---|---|
| CC1=C(O)CC(N(C)C)O1 | 0 |
| CC(=C=O)OC(C)N(C)C | 89 |
| C=C=C(O)CC(O)N(C)C | 99 |

| isomer | energy |
|---|---|
| CC1CC(C)(C)SC1=C=O | 0 |
| C=C(C)CC(C)C(=S)C=O | 58 |
| CC(C)=CC(C)C(S)=C=O | 63 |
| C=CCC(C)(C)SC#CO | 201 |

| isomer | energy |
|---|---|
| C1CN2CNC1N2 | 0 |
| NN1CCC=NC1 | 6 |
| [C-]#[N+]CN(N)CC | 73 |
| N[NH+]1CC=C[N-]C1 | 172 |

| isomer | energy |
|---|---|
| O=[N+]([O-])[C@@H]1CC[C@H]1CCl | 0 |
| O=NO[C@@H]1CC[C@H]1CCl | 9 |
| [O-][N+]1=CC(CCl)CCO1 | 24 |
| [O-]/[N+](O)=C\CC/C=C\Cl | 48 |
| [O-]/[N+](O)=C1\CCC1CCl | 63 |

| isomer | energy |
|---|---|
| N#C[C@@H]1C[C@H]1C(F)=S | 0 |
| N#CC1(C(F)=S)CC1 | 10 |
| C=CC(=C=N)C(F)=S | 67 |
| C=C(C=C=N)C(F)=S | 72 |
| N=C1C=CC1C(F)=S | 82 |
| N=C1C(=C=S)CC1F | 99 |
| N=C1C=C/C1=C(/F)S | 123 |
| N=C1[C@@H]2C[C@]12C(F)=S | 165 |
| N=C=C1C/C1=C(\F)S | 231 |

| isomer | energy |
|---|---|
| CCC(=O)/C=C(\C)OC | 0 |
| C=C(CC(=O)CC)OC | 22 |
| CCC1=CC(OC)CO1 | 44 |
| CCC(=O)[C@@H]1C[C@@H]1OC | 73 |